Isomers by computed energy, eV (gas phase, electronic energies; best shapes found; from a machine-learned potential)

N#CC(Cl)CC(N)=O  0.00
NC1=C(N=O)C(Cl)C1  3.33 ± 0.02
N[C@]12C[C@@H](Cl)C1=NO2  4.52 ± 0.02

C[C@@]1(S)C[SiH2][C@H]2CBN=C21  0.00
C[C@]1(S)C=N[Si@@H]([C@@H]2BC2)C1  1.26 ± 0.03
BC(=C)[SiH2]CC(C)(S)C#N  1.71 ± 0.03
C=BC[SiH2]CC(C)(S)C#N  1.72 ± 0.03
C[C@](S)(C#N)C[SiH2][C@@H]1BC1  2.06 ± 0.03

N=C1C=CNC(N)(O)C1  0.00
NC=C=C(N)CC(N)=O  0.74 ± 0.03
NC1=C=CNC(N)(O)C1  1.90 ± 0.03
NC1=C=C[N-]C([NH3+])(O)C1  2.99 ± 0.03

CC(=O)CC(C(=O)O)c1ccco1  0.00
O=C(O)C(/C=C/CO)c1ccco1  0.85 ± 0.02
O=C(O)[C@H](C[C@H]1CO1)c1ccco1  1.20 ± 0.02

CC(=O)CCC(B(O)O)C(=O)O  0.00
C/C(O)=C/CC(B(O)O)C(=O)O  0.46 ± 0.04
CC1=CCC(B(O)O)C(O)(O)O1  0.64 ± 0.04
CC(=O)CCC1B(O)OC1(O)O  1.29 ± 0.04

CC(=O)C(C)C(=O)O  0.00
CC(CC=O)C(=O)O  0.22 ± 0.01
C/C(=C\CO)C(=O)O  0.69 ± 0.01
C[C@H](C(=O)O)[C@@H]1CO1  1.20 ± 0.01
CC(=C(O)O)C1CO1  2.22 ± 0.01

C[C@H]1C[C@H](C(=O)O)[SiH2]O1  0.00
O=C(O)C1CCCO[SiH2]1  0.10 ± 0.03
C[SiH2]C(CC=O)C(=O)O  1.28 ± 0.03
O=C1O[C@@H](CO)C[C@H]1[SiH3]  1.82 ± 0.03
O=C(O)C([SiH3])/C=C/CO  2.27 ± 0.03
O=C(O)[C@H]([SiH3])C[C@@H]1CO1  2.74 ± 0.03

CCC1OC(=O)NC1=O  0.00
CCc1oc(=O)[nH]c1O  1.12 ± 0.03
C/C=C1\OC(N)OC1=O  1.33 ± 0.03
CCC1(C(N)=O)OC1=O  1.60 ± 0.03
CCC(=C=O)OC(N)=O  1.81 ± 0.03
CCC(=C=O)OC(=N)O  2.62 ± 0.03

CC([SiH3])C(=O)O  0.00
C/C=C(/O)O[SiH3]  0.20 ± 0.02
CC([SiH3])=C(O)O  0.95 ± 0.02

CC1=CCCC(=O)O1  0.00
C/C=C1\CCC(=O)O1  0.07 ± 0.01
CC#CCCC(=O)O  0.88 ± 0.01
CC#CCC=C(O)O  1.94 ± 0.01
CC1=C=CCC1(O)O  3.39 ± 0.02